Addition: 6 computed examples (electronic energies, gas phase; relative to separate molecules; machine-learned potential, ±0.6 kcal/mol)

(barrier, reaction energy; kcal/mol)
- C=C/C=C/OC.N#C/C=C\S → CO/C=C/[C@H](C)[C@@H](C#N)C=S: 21.0, -17.6
- C=CC=C.N#C/C=C\O → C=CCCC(C#N)C=O: 35.3, -22.6
- CC#C/C=C\C#N.[SiH4] → CC=C=CC([SiH3])C#N: 40.8, -24.9
- F.N#C/C=C/Oc1ccccc1 → N=C(F)/C=C/Oc1ccccc1: 43.9, -5.0
- Cl.N#C/C=C\CF → N#CC(Cl)CCF: 50.2, -14.6
- F.N#C/C=C/C(F)(F)F → N#CCC(F)C(F)(F)F: 54.2, -11.9